Calculated reactions, lowest barriers found (electronic energies, gas phase; products apart; machine-learned potential)

C[C@@]12C[C@@H]1C(=S)O2

| product | reaction energy (kcal/mol) | barrier (kcal/mol) | kind |
|---|---|---|---|
| CC(=O)CC=C=S | -17.0 ± 0.5 | 22.5 ± 0.5 |  |
| CC1=CC1.O=C=S | 1.7 ± 0.5 | 45.8 ± 2.1 | retro-[2+2] cycloaddition |
| C=C1CC=C(S)O1 | -16.6 ± 0.5 | 47.0 ± 0.5 |  |
| CC(=O)C1CC1=S | -5.3 ± 0.5 | 59.6 ± 0.5 |  |